Calculated reactions (electronic energies, gas phase; relative to separate molecules; machine-learned potential, ±0.7 kcal/mol)

N#C/C=C\C(F)F.c1ccncc1
- N#C[C@@H]1[C@H](C(F)F)[C@@H]2C=C[C@H]1N=C2: activation energy 26.3 kcal/mol  ([4+2] cycloaddition)
- N#C[C@@H]1C2C=CN(C=C2)[C@@H]1C(F)F: activation energy 43.3 kcal/mol  ([4+2] cycloaddition)
- FC(F)[C@@H]1C=C=N[C@H]2C=CC=N[C@H]21: activation energy 53.2 kcal/mol  ([4+2] cycloaddition)
- FC(F)[C@@H]1C=C=N[C@H]2C=CN=C[C@H]21: activation energy 54.9 kcal/mol  ([4+2] cycloaddition)
- N#C/C=C(\C(F)F)C1C=CCN=C1: activation energy 57.0 kcal/mol  (addition)
- FC(F)[C@@H]1C=C=N[C@H]2C=NC=C[C@H]21: activation energy 57.5 kcal/mol  ([4+2] cycloaddition)
- FC(F)[C@@H]1C=C=N[C@@H]2C=CN=C[C@@H]21: activation energy 59.1 kcal/mol  ([4+2] cycloaddition)
- FC(F)C=C=C=NC1C=CN=CC1: activation energy 70.8 kcal/mol  (addition)
- N#C/C=C\C(F)(F)C1C=CCC=N1: activation energy 71.0 kcal/mol  (addition)
- FC(F)C=C=C=NC1C=NC=CC1: activation energy 73.5 kcal/mol  (addition)

CC(C)/C=C/C#N.c1ccncc1
- CC(C)[C@@H]1[C@H]2C=C[C@H](N=C2)[C@H]1C#N: activation energy 30.0 kcal/mol  ([4+2] cycloaddition)
- CC(C)C(C=C=N)c1ccccn1: activation energy 69.5 kcal/mol  (addition)
- CC(C)C=C=C=NC1C=CC=NC1: activation energy 73.0 kcal/mol  (addition)

C=CC#N.c1cc[nH]c1
- C=CC1=N[C@@H]2C=C[C@H]1N2: activation energy 38.3 kcal/mol  ([4+2] cycloaddition)
- C1=CC[C@@H]2NC=C[C@@H]2N=1: activation energy 44.4 kcal/mol  ([4+2] cycloaddition)
- C1=CC[C@@H]2C=CN[C@@H]2N=1: activation energy 45.7 kcal/mol  ([4+2] cycloaddition)
- C[C@@H](C#N)[C@@H]1C=CN=C1: activation energy 48.6 kcal/mol  (addition)
- N#CCCC1C=CN=C1: activation energy 48.6 kcal/mol  (addition)
- N=C=CCn1cccc1: activation energy 57.0 kcal/mol  (addition)

N#C/C=C/Br.c1cc[nH]c1
- N#C[C@@H]1[C@@H](Br)[C@@H]2C=C[C@H]1N2: activation energy 20.1 kcal/mol  ([4+2] cycloaddition)
- Br[C@@H]1C=C=N[C@@H]2C=CN[C@H]12: activation energy 40.7 kcal/mol  ([4+2] cycloaddition)
- Br[C@@H]1C=C=N[C@@H]2NC=C[C@H]12: activation energy 43.9 kcal/mol  ([4+2] cycloaddition)
- N#C/C=C(/Br)C1C=CCN1: activation energy 48.8 kcal/mol  (addition)
- N#C/C(=C/Br)C1C=CCN1: activation energy 50.9 kcal/mol  (addition)
- N#C[C@@H](CBr)[C@@H]1C=CN=C1: activation energy 51.2 kcal/mol  (addition)
- BrC=C=C=NC1C=CNC1: activation energy 59.2 kcal/mol  (addition)
- N=C(/C=C/Br)n1cccc1: activation energy 62.9 kcal/mol  (addition)